Calculated reactions, lowest barriers found (gas phase, no zero-point energy; products apart; closed-shell steps only)

Start: CCC(C)/C(S)=C(/C)F
  CC[C@@H](C)[C@@H]1S[C@]1(C)F   barrier 49.6 ± 2.1 kcal/mol, energy change -2.4 ± 0.6 kcal/mol
  CC[C@@H](C)[C@H]1S[C@@]1(C)F   barrier 51.2 ± 2.1 kcal/mol, energy change +0.4 ± 0.6 kcal/mol
  CC[C@@H](C)C(=S)[C@@H](C)F   barrier 55.0 ± 0.6 kcal/mol, energy change -1.4 ± 0.6 kcal/mol
  C/C=C(\S)C(C)F.C=C   barrier 61.4 ± 0.6 kcal/mol, energy change +27.1 ± 0.6 kcal/mol  (loss of ethylene)
  C=C=C(S)C(C)CC.F   barrier 73.4 ± 0.6 kcal/mol, energy change +28.0 ± 0.6 kcal/mol  (loss of hydrogen fluoride)
  CC(F)=C=S.CCCC   barrier 86.7 ± 0.6 kcal/mol, energy change +36.2 ± 0.6 kcal/mol

Start: ClC1CNCNO1
  C1=CONCN1.Cl   barrier 47.4 ± 0.6 kcal/mol, energy change +15.9 ± 0.5 kcal/mol  (loss of hydrogen chloride)
  N=CNCC(O)Cl   barrier 50.1 ± 2.1 kcal/mol, energy change -45.5 ± 0.5 kcal/mol
  [O-][NH+]1CNCC1Cl   barrier 55.8 ± 2.1 kcal/mol, energy change +13.7 ± 0.5 kcal/mol  ([1,2] shift of a group)
  C=NOC(Cl)CN   barrier 59.5 ± 0.5 kcal/mol, energy change +1.4 ± 0.5 kcal/mol
  ClC1CONCN1   barrier 60.7 ± 0.5 kcal/mol, energy change -1.8 ± 0.5 kcal/mol
  ClCC1NCNO1   barrier 61.0 ± 0.5 kcal/mol, energy change -0.2 ± 0.5 kcal/mol
  C=NCC(Cl)ON   barrier 64.7 ± 0.5 kcal/mol, energy change +10.8 ± 0.5 kcal/mol
  N[C@@H]1NC[C@@H](Cl)O1   barrier 72.7 ± 0.6 kcal/mol, energy change -41.1 ± 0.5 kcal/mol

Start: C=C1COSC1(C)F
  C=C1COSC1=C.F   barrier 49.1 ± 0.6 kcal/mol, energy change +12.3 ± 0.6 kcal/mol  (loss of hydrogen fluoride)
  C[C@@]12C[C@]1(F)COS2   barrier 54.4 ± 0.6 kcal/mol, energy change +9.7 ± 0.6 kcal/mol
  C=C(C=O)C(C)(F)S   barrier 65.8 ± 2.1 kcal/mol, energy change -13.2 ± 0.6 kcal/mol
  C[C@@]12COS[C@]1(F)C2   barrier 79.7 ± 0.6 kcal/mol, energy change +10.7 ± 0.6 kcal/mol